Computed reactions, easiest found (electronic energies, gas phase; products apart; closed-shell steps only; from a machine-learned potential)

reaction, barrier, reaction energy (eV)
CCC(C)=C=C([SiH3])CN>>C=N.CCC(C)C#C[SiH3]  2.08 ± 0.03  +0.81 ± 0.03
CCC(C)=C=C([SiH3])CN>>C=C.CC#CC([SiH3])CN  2.59 ± 0.03  +1.29 ± 0.03
CCC(C)=C=C([SiH3])CN>>CC/C(C)=C1\[SiH2]C1CN  3.10 ± 0.09  +0.32 ± 0.03
CCC(C)=C=C([SiH3])CN>>CCC1(C)NCC=C1[SiH3]  3.47 ± 0.03  -0.94 ± 0.03
CCC(C)=C=C([SiH3])CN>>CC1=CC([SiH3])(CN)CC1  4.59 ± 0.03  -0.99 ± 0.03
CCC(=S)/C=N/C(C)F>>C=C/N=C/C(=S)CC.F  2.41 ± 0.03  +0.71 ± 0.03
CCC(=S)/C=N/C(C)F>>C/C=C(S)\C=N\C(C)F  2.64 ± 0.03  +0.04 ± 0.03
CCC(=S)/C=N/C(C)F>>C/C=C(S)/C=N/C(C)F  2.78 ± 0.03  -0.10 ± 0.03
CCC(=S)/C=N/C(C)F>>CCC(S)=C=NC(C)F  2.81 ± 0.09  +0.60 ± 0.03
CCC(=S)/C=N/C(C)F>>CC/C(S)=C\N=C(\C)F  2.88 ± 0.03  -0.14 ± 0.03